Calculated reactions, lowest barriers found (gas phase, electronic energies)

reaction, barrier, reaction energy (kcal/mol)
C/C(Cl)=C1/C[SiH2]1>>C=C1[SiH2]C1(C)Cl  29.1 ± 0.4  7.8 ± 0.4
C/C(Cl)=C1/C[SiH2]1>>C=C([SiH3])C(=C)Cl  46.6 ± 2.0  -12.4 ± 0.4
C/C(Cl)=C1/C[SiH2]1>>CC#C[SiH2]CCl  63.6 ± 2.1  -15.1 ± 0.4